Lowest calculated barriers found (gas phase, electronic energies; relative to separate molecules; products in contact; closed-shell steps only; from a machine-learned potential, ±3 kJ/mol)

CONP(C)O.FOC1CCO1

| product | barrier (kJ/mol) | reaction energy (kJ/mol) |
|---|---|---|
| CONP(C)(O)(F)OC1CCO1 | 37 | -528 |

* * *

[O-]/C(=C\CCl)CCCO

| product | barrier (kJ/mol) | reaction energy (kJ/mol) |
|---|---|---|
| C=O.CC/C([O-])=C/CCl | 436 | 88 |